[1,3] hydrogen shift, calculated reaction energy and barrier (gas phase, electronic energies; closed-shell steps only)

reaction energy, barrier in kcal/mol
- CSC(=O)C(C)(Br)OC(C)=S → C=C(S)OC(C)(Br)C(=O)SC: +14.3 ± 0.8, 67.1 ± 0.8
- B[C@H]1CNC[C@@H](Br)C1 → [BH3-][C@H]1C=[NH+]C[C@@H](Br)C1: +9.8 ± 0.6, 26.7 ± 0.6
- Cc1c[nH]c(=O)nn1 → Cc1cnc(O)nn1: -7.8 ± 0.6, 37.0 ± 0.6
- CCC(=O)C#CC(=O)F → C/C=C(/O)C#CC(=O)F: +5.8 ± 0.6, 71.0 ± 0.6
- C=CC(C)(CC=O)NP → C=CC(C)(/C=C/O)NP: +9.8 ± 0.6, 71.1 ± 0.6
- C[SiH2]C(C)(Cl)N(C)C → C[SiH-]C(C)(Cl)[NH+](C)C: +53.1 ± 0.6, 61.8 ± 0.6
- CC1=C(O)NCC[SiH2]1 → CC1[SiH2]CCNC1=O: -17.1 ± 0.6, 47.9 ± 0.6
- C=C(NCO)C(=O)F → C/C(=N/CO)C(=O)F: +2.1 ± 0.6, 69.2 ± 0.6
- C=CC(Cl)O/C(N)=C\CC → C=CC(Cl)OC(=N)CCC: -12.0 ± 0.7, 62.1 ± 0.7
- CS(=O)/C=C/[O-] → [CH2-][S+](O)/C=C/[O-]: +31.2 ± 0.5, 44.1 ± 0.4
- CC1(C)CSNC1=C=C=S → CC1(C)CSN=C1C=C=S: -12.2 ± 0.7, 41.0 ± 0.7
- C#CC1(N(C)C)CC1 → C#CC1([NH+](C)C)[CH-]C1: +63.2 ± 0.6, 67.2 ± 0.6
- C#CC1=COC=C(O)[SiH]1C → C#CC1=COCC(=O)[SiH]1C: +0.9 ± 0.7, 63.7 ± 0.7
- COC(C)/N=C(\[SiH3])CN → COC(C)N/C([SiH3])=C/N: +1.0 ± 0.6, 65.5 ± 0.7
- [O-]/C=C/c1ccccc1 → O/C=[C-]/c1ccccc1: +38.6 ± 0.4, 62.4 ± 0.4